Computed activation energies (gas phase, no zero-point energy; relative to separate molecules; closed-shell steps only)

Start: CC(C)C1=CCO1
* C=CC(=O)C(C)C, barrier 119 ± 1 kJ/mol  (ring opening)
* C#CC(C)C.C=O, barrier 312 ± 1 kJ/mol  (retro-[2+2] cycloaddition)
Start: CCC(=S)C/C=C\SN
* CCC(=S)/C=C\C=S.N, barrier 162 ± 3 kJ/mol  (loss of ammonia)
Start: CCC1(OCCF)CC1
* C=COC1(CC)CC1.F, barrier 269 ± 3 kJ/mol  (loss of hydrogen fluoride)
* C/C=C(/CC)OCCF, barrier 307 ± 9 kJ/mol
* C=CF.CCC1(O)CC1, barrier 319 ± 3 kJ/mol
* CCC1CC1.O=CCF, barrier 412 ± 9 kJ/mol
Start: C=COC=C.O=C1NC1CO
* C=CO[C@@H](C)OC[C@@H]1NC1=O, barrier 191 ± 3 kJ/mol  (addition)
* C=COCCOCC1NC1=O, barrier 265 ± 3 kJ/mol  (addition)
* C=CO[C@@]1(CC=O)N[C@H]1CO, barrier 273 ± 3 kJ/mol
Start: CCC(C)(F)/C=C(/C)O
* CC/C(C)=C\C(C)=O.F, barrier 104 ± 3 kJ/mol  (loss of hydrogen fluoride)
* C=C(/C=C(/C)O)CC.F, barrier 244 ± 3 kJ/mol  (loss of hydrogen fluoride)
* C/C=C(C)\C=C(\C)O.F, barrier 255 ± 3 kJ/mol  (loss of hydrogen fluoride)
* CCC(C)(F)CC(C)=O, barrier 257 ± 3 kJ/mol  ([1,3] hydrogen shift)
* C.CC/C(F)=C\C(C)=O, barrier 279 ± 3 kJ/mol  (loss of methane)
* C.CC/C(F)=C/C(C)=O, barrier 293 ± 3 kJ/mol  (loss of methane)
* CCC(C)=C=C(C)O.F, barrier 297 ± 3 kJ/mol  (loss of hydrogen fluoride)
* C/C(F)=C\C(C)O.C=C, barrier 304 ± 3 kJ/mol  (loss of ethylene)
* CC.CC(=O)/C=C(/C)F, barrier 304 ± 3 kJ/mol  (loss of ethane)
* C.CCC(C)(F)C=C=O, barrier 391 ± 3 kJ/mol  (loss of methane)
Start: C/C(O)=N\SCCl
* CC(=O)NSCCl, barrier 135 ± 2 kJ/mol  ([1,3] hydrogen shift)
* C.O=C=NSCCl, barrier 363 ± 2 kJ/mol  (loss of methane)